Calculated reactions (electronic energies, gas phase; closed-shell steps only; machine-learned potential)

NC(=S)NC(F)(F)F
* N/C(S)=N\C(F)(F)F, activation energy 34.1 ± 0.6 kcal/mol  ([1,3] hydrogen shift)
* N=C(S)NC(F)(F)F, activation energy 42.3 ± 0.6 kcal/mol  ([1,3] hydrogen shift)
* [NH3+]/C([S-])=N/C(F)(F)F, activation energy 47.4 ± 0.6 kcal/mol  ([1,3] hydrogen shift)
* N=C=S.NC(F)(F)F, activation energy 54.3 ± 0.6 kcal/mol
* F.NC(=S)N=C(F)F, activation energy 63.5 ± 0.6 kcal/mol  (loss of hydrogen fluoride)

NCNC(N)=S
* NC/N=C(\N)S, activation energy 38.0 ± 0.4 kcal/mol  ([1,3] hydrogen shift)
* C=N.N=C(N)S, activation energy 40.0 ± 0.4 kcal/mol
* N=C(S)NCN, activation energy 40.0 ± 0.4 kcal/mol  ([1,3] hydrogen shift)
* NC/N=C(/[NH3+])[S-], activation energy 47.6 ± 0.4 kcal/mol  ([1,3] hydrogen shift)
* N=C([S-])[NH2+]CN, activation energy 49.2 ± 0.4 kcal/mol  ([1,3] hydrogen shift)
* C=NC(N)=S.N, activation energy 52.4 ± 0.4 kcal/mol  (loss of ammonia)
* NC1(S)NCN1, activation energy 61.1 ± 0.5 kcal/mol

COCNC(=S)Nc1ccc(C(F)(F)F)cc1
* COC/N=C(\[S-])[NH2+]c1ccc(C(F)(F)F)cc1, activation energy 50.6 ± 1.2 kcal/mol  ([1,3] hydrogen shift)

CS(=O)(=O)NC(=S)Nc1ccco1
* CS(=O)(O)=NC(=S)Nc1ccco1, activation energy 43.0 ± 0.9 kcal/mol  ([1,3] hydrogen shift)
* CS(=O)([O-])=NC(=S)[NH2+]c1ccco1, activation energy 51.2 ± 0.9 kcal/mol  ([1,3] hydrogen shift)
* C=S1(=O)NC(=S)NC2OC=CC2O1, activation energy 87.3 ± 0.9 kcal/mol

C#CCNC(=S)NCC(=O)O
* C#CC[NH2+]/C([S-])=N/CC(=O)O, activation energy 47.5 ± 0.8 kcal/mol  ([1,3] hydrogen shift)
* C#CCNC1(S)NC=C(O)O1, activation energy 57.0 ± 0.8 kcal/mol
* C=C1CNC(=S)N1CC(=O)O, activation energy 74.4 ± 0.8 kcal/mol
* O=C(O)CNC1=NCC=CS1, activation energy 75.5 ± 0.8 kcal/mol
* O=C(O)CNC1(S)C=C=CN1, activation energy 91.4 ± 0.8 kcal/mol

FNC(=S)N[SiH3]
* F[SiH3].N=C1NS1, activation energy 14.0 ± 0.5 kcal/mol
* N=C(NF)S[SiH3], activation energy 21.0 ± 0.4 kcal/mol  ([1,3] shift of a group)
* F/N=C(/S)N[SiH3], activation energy 29.4 ± 0.4 kcal/mol  ([1,3] hydrogen shift)
* FN/C(S)=N\[SiH3], activation energy 40.1 ± 0.4 kcal/mol  ([1,3] hydrogen shift)
* N=C(N[SiH3])SF, activation energy 46.5 ± 2.1 kcal/mol  ([1,3] shift of a group)

OCCNC(=S)NCl
* OCCN/C(S)=N\Cl, activation energy 31.2 ± 0.6 kcal/mol  ([1,3] hydrogen shift)
* OCC/N=C(/S)NCl, activation energy 46.4 ± 0.6 kcal/mol  ([1,3] hydrogen shift)
* OCC[NH2+]/C([S-])=N/Cl, activation energy 47.5 ± 0.6 kcal/mol  ([1,3] hydrogen shift)
* OCC/N=C(\[S-])[NH2+]Cl, activation energy 51.0 ± 0.6 kcal/mol  ([1,3] hydrogen shift)
* SC1(NCl)NCCO1, activation energy 51.4 ± 0.6 kcal/mol
* NCl.S=C1NCCO1, activation energy 68.3 ± 0.6 kcal/mol
* N=C(NCl)SCCO, activation energy 76.9 ± 0.6 kcal/mol  ([1,3] shift of a group)

C#CNC(=S)NNC(C)=O
* C#CN/C(S)=N\NC(C)=O, activation energy 42.2 ± 0.7 kcal/mol  ([1,3] hydrogen shift)
* C=C=[NH+]/C([S-])=N/NC(C)=O, activation energy 44.6 ± 0.7 kcal/mol  ([1,5] hydrogen shift)
* C#C/N=C(\[S-])[NH2+]NC(C)=O, activation energy 46.2 ± 0.7 kcal/mol  ([1,3] hydrogen shift)
* C#C[NH2+]/C([S-])=N/NC(C)=O, activation energy 53.0 ± 0.7 kcal/mol  ([1,3] hydrogen shift)
* C#CNC(=N)SOC(C)=N, activation energy 64.1 ± 0.7 kcal/mol  ([3,3] sigmatropic shift)